Calculated relative energies of isomers, kJ/mol (gas phase, electronic energies; best shapes found; ±2 kJ/mol)

isomer,energy
C=CN(C)C(C)=N,0
C=CC/C(N)=N/C,2
C=CN(C)C(=C)N,44
C=C(N)/[N+]([CH2-])=C/C,178
C=C([NH-])/[N+](C)=C\C,190
C=C[NH+](C)C(=C)[NH-],228